Calculated start, saddle point and product (gas phase, electronic energies; machine-learned potential, ±0.6 kcal/mol)

CC1=C[C@@H](C)C[C@@H](N)O1 → CC(=O)CC(C)CC=N

Start (Å)
C -0.7 -2.4 1.5
C -0.5 -1.0 0.8
C 0.5 -0.2 1.1
C 0.6 1.2 0.4
C 1.9 1.4 -0.3
C -0.7 1.4 -0.4
C -1.2 0.2 -1.1
N -0.3 -0.3 -2.1
O -1.5 -0.8 -0.1
H -1.7 -2.4 2.0
H 0.1 -2.5 2.2
H -0.7 -3.2 0.7
H 1.2 -0.5 1.8
H 0.6 1.9 1.3
H 1.9 2.4 -0.7
H 2.7 1.2 0.4
H 2.0 0.7 -1.2
H -0.5 2.2 -1.2
H -1.5 1.8 0.3
H -2.2 0.4 -1.5
H -0.7 -1.1 -2.6
H 0.6 -0.6 -1.7

Saddle point (Å), 38.0 kcal/mol above the start
C -0.6 -2.4 1.4
C -0.6 -1.0 0.9
C 0.6 -0.4 0.6
C 0.4 1.1 0.3
C 1.8 1.7 0.1
C -0.5 1.5 -0.9
C -1.2 0.3 -1.5
N -0.3 -0.7 -1.8
O -1.7 -0.5 0.6
H -1.4 -2.5 2.2
H 0.3 -2.7 1.8
H -1.0 -3.1 0.6
H 1.5 -0.8 0.9
H -0.0 1.6 1.2
H 1.7 2.8 -0.1
H 2.5 1.6 0.9
H 2.3 1.3 -0.8
H 0.1 2.0 -1.7
H -1.3 2.2 -0.5
H -2.2 0.2 -1.7
H -0.8 -1.5 -2.2
H 0.4 -0.8 -0.9

Product (Å), +1.7 kcal/mol from the start
C -0.3 -2.7 0.8
C -0.5 -1.2 1.0
C 0.7 -0.3 0.7
C 0.3 1.1 0.3
C 1.5 2.1 0.4
C -0.2 1.2 -1.2
C -1.4 0.3 -1.4
N -1.3 -0.7 -2.1
O -1.5 -0.7 1.4
H -1.1 -3.2 1.2
H 0.7 -3.0 1.2
H -0.2 -2.8 -0.3
H 1.3 -0.3 1.6
H -0.5 1.5 0.9
H 1.2 3.1 0.2
H 1.8 2.1 1.5
H 2.3 1.8 -0.2
H 0.6 0.9 -1.8
H -0.4 2.2 -1.4
H -2.3 0.7 -1.0
H -2.2 -1.2 -2.1
H 1.3 -0.8 -0.1

Bond lengths, start to saddle to product (Å; atoms in order): C7-O9 1.44, 2.34, 3.04; N8-H22 1.01, 1.19, 3.28; C3-H22 2.80, 1.54, 1.09